Calculated reaction energies (gas phase, no zero-point energy; products apart; closed-shell steps only)

reaction, reaction energy (kcal/mol)
CSSC(O)C#N>>CSS.N#CC=O  19.8 ± 0.5
CSSC(O)C#N>>CSSC=O.[C-]#[NH+]  24.2 ± 0.5
CSSC(O)C#N>>CS.N#CC(O)=S  15.9 ± 0.5
CSSC(O)C#N>>CSC(C#N)SO  12.6 ± 0.5
CSSC(O)C#N>>C=S.N#CC(O)S  33.8 ± 0.5
CC[C@]1(C)[C@@H]2NO[C@@]21C>>CCC(C)(C=N)C(C)=O  -70.8 ± 0.6
CC[C@]1(C)[C@@H]2NO[C@@]21C>>C=C(CC)C1(C)CNO1  -10.6 ± 0.6
CCC=C=NC#N>>N#C/N=C\C1CC1  -7.2 ± 0.5
CCC=C=NC#N>>C#CNC#N.C=C  42.4 ± 0.5
CCC=C=NC#N>>C#N.C/C=C/C#N  -11.7 ± 0.5
CCC=C=NC#N>>C=C/C(C)=N/C#N  -18.7 ± 0.5
C/N=C1\C=CCOC1>>CNC1=CC=COC1  -2.4 ± 0.6
C/N=C1\C=CCOC1>>C=CC/C(C=O)=N\C  1.7 ± 0.6
C/N=C1\C=CCOC1>>C=NC1=CCCOC1  1.8 ± 0.6
C[C@H]1O[C@H]1C=C=O>>CC(O)C=C=C=O  1.9 ± 0.3
C[C@H]1O[C@H]1C=C=O>>CC(=O)CC=C=O  -25.8 ± 0.3
C[C@H]1O[C@H]1C=C=O>>CC1OC=CC1=O  -34.4 ± 0.3
C[C@H]1O[C@H]1C=C=O>>CC(=O)/C=C\C=O  -23.8 ± 0.3
C[C@H]1O[C@H]1C=C=O>>CCC(=O)C=C=O  -31.3 ± 0.3
C[C@H]1O[C@H]1C=C=O>>CC1C=CC(=O)O1  -46.3 ± 0.3
C[C@H]1O[C@H]1C=C=O>>O=C1C[C@H]2O[C@H]2C1  -22.0 ± 0.3
F[C@H]1O[C@@]2(Cl)CC[C@@H]1CC2=S>>FC1=[O+][C@@]2(Cl)CC[C@@H]1C[C@@H]2[S-]  54.6 ± 2.1
F[C@H]1O[C@@]2(Cl)CC[C@@H]1CC2=S>>O[C@H](F)[C@@H]1CC=C(Cl)C(=S)C1  1.0 ± 0.8
F[C@H]1O[C@@]2(Cl)CC[C@@H]1CC2=S>>O=C(F)C1CCC(Cl)=C(S)C1  -15.9 ± 0.8